Calculated reaction energies (electronic energies, gas phase; products apart; closed-shell steps only; machine-learned potential, ±0.6 kcal/mol)

COC[N:1]1C(=O)CC[CH2:3][O:2]1 → COC[NH:1]C(=O)CC[CH:3]=[O:2] (rearrangement): broken N1-O2, C3-H4; formed N1-H4; ΔE -38.5 kcal/mol

COC[N:1]1C(=[O:4])CC[CH2:3][O:2]1 → COC/[N:1]=C(/CC[CH:3]=[O:2])[OH:4] (rearrangement): broken N1-O2, C3-H5; formed O4-H5; ΔE -25.8 kcal/mol

COCN1C(=O)C[CH2:3][CH2:2][O:1]1 → COCN(C(=O)C[CH:3]=[CH2:2])[OH:1] (rearrangement): broken O1-C2, C3-H4; formed O1-H4; ΔE +9.1 kcal/mol

O=C1CCCON1[CH2:3][O:2][CH3:1] → O=C1CCCON1[CH3:3].[CH2:1]=[O:2] (loss of formaldehyde): broken C1-H4, O2-C3; formed C3-H4; ΔE +11.8 kcal/mol

COC[N:1]1OCC[CH2:2][C:3]1=O → COC[NH:1]OCC[CH:2]=[C:3]=O (rearrangement): broken N1-C3, C2-H4; formed N1-H4; ΔE +31.9 kcal/mol

F[CH:1]1[O:2]C=C[CH2:3][O:4]1 → C(C=[CH2:3])=[O:2].F[CH:1]=[O:4] (retro-[4+2] cycloaddition): broken C1-O2, C3-O4; ΔE +8.6 kcal/mol

C1=[CH:4][O:3][CH:2]([F:1])OC1 → C(/CO[CH:2]=[O:3])=[CH:4]/[F:1] (rearrangement): broken F1-C2, O3-C4; formed F1-C4; ΔE +0.4 kcal/mol

F[CH:1]1OCC=[CH:3][O:2]1 → F[C:1](OCC=[CH2:3])=[O:2] (rearrangement): broken C1-H4, O2-C3; formed C3-H4; ΔE -10.7 kcal/mol

C[BH2-:2]/[O+]=[CH:1]/c1ccc(C(F)(F)F)cc1 → C[BH:2]O[CH2:1]c1ccc(C(F)(F)F)cc1 ([1,3] hydrogen shift): broken B2-H3; formed C1-H3; ΔE -40.9 kcal/mol

COC[B:1](SC)[O:2][CH3:3] → COC[BH:1]SC.[O:2]=[CH2:3] (loss of formaldehyde): broken B1-O2, C3-H4; formed B1-H4; ΔE +54.5 kcal/mol

COB(C[O:2][CH3:1])S[CH3:3] → COB(C[OH:2])S[CH2:3][CH3:1] (rearrangement): broken C1-O2, C3-H4; formed C1-C3, O2-H4; ΔE -12.0 kcal/mol

CC1=C[CH2:1][C:2](F)([Cl:3])O1 → Cc1c[cH:1][c:2](F)o1.[ClH:3] (loss of hydrogen chloride): broken C1-H4, C2-Cl3; formed Cl3-H4; ΔE +10.9 kcal/mol

CC1=C[CH2:1][C:2](Cl)([F:3])O1 → Cc1c[cH:1][c:2](Cl)o1.[FH:3] (loss of hydrogen fluoride): broken C1-H4, C2-F3; formed F3-H4; ΔE +6.1 kcal/mol

C[C:1]1=CC[C:2](F)([Cl:3])[O:4]1 → C/[C:1](=C/C[C:2](F)=[O:4])[Cl:3] (rearrangement): broken C1-O4, C2-Cl3; formed C1-Cl3; ΔE -8.5 kcal/mol

FC1(Cl)CC=[C:2]([CH3:1])[O:3]1 → FC(Cl)(CC=[C:2]=[CH2:1])[OH:3] (rearrangement): broken C1-H4, C2-O3; formed O3-H4; ΔE +24.3 kcal/mol

CC1=C[CH2:1][C:2](F)(Cl)[O:3]1 → CC(/C=[CH:1]\[CH:2](F)Cl)=[O:3] (rearrangement): broken C1-H4, C2-O3; formed C2-H4; ΔE +8.9 kcal/mol

C[C:1](O)=C=[N:2][CH2:3][CH2:4]N → C[CH:1](O)C#[N:2].N[CH:4]=[CH2:3] (fragmentation): broken N2-C3, C4-H5; formed C1-H5; ΔE -10.1 kcal/mol

CC([OH:1])=[C:2]=NCCN → CC(=[O:1])/[CH:2]=N\CCN ([1,3] hydrogen shift): broken O1-H3; formed C2-H3; ΔE -17.8 kcal/mol